Calculated reactions, lowest barriers found (electronic energies, gas phase; reactants and products apart; closed-shell steps only)

**CCC(C)(C)N.N#CC(N)C#N**
  CCC(C)(C)NC(=N)C(N)C#N   barrier 187 ± 4 kJ/mol, reaction energy -95 ± 4 kJ/mol  (addition)
  CC[C@](C)(N)CN[C][C@@H](N)C#N   barrier 382 ± 9 kJ/mol, reaction energy 112 ± 4 kJ/mol  (addition)

---

**C=C=C(Cl)C(=O)C(ON)ON**
  C#C/C(Cl)=C(\O)C(ON)ON   barrier 184 ± 3 kJ/mol, reaction energy 28 ± 3 kJ/mol  ([1,5] hydrogen shift)
  C=C=C(Cl)C(O)=C(ON)ON   barrier 224 ± 3 kJ/mol, reaction energy 43 ± 3 kJ/mol

---

**CCC(C)(O)CC(=O)OO**
  C=C(O)OO.CCC(C)=O   barrier 195 ± 2 kJ/mol, reaction energy 166 ± 2 kJ/mol
  C=C(CC)CC(=O)OO.O   barrier 305 ± 2 kJ/mol, reaction energy 76 ± 2 kJ/mol  (loss of water)
  CC(=O)OO.CCC(C)=O   barrier 319 ± 2 kJ/mol, reaction energy 44 ± 2 kJ/mol
  CCC(C)(O)/C=C(\O)OO   barrier 340 ± 2 kJ/mol, reaction energy 124 ± 2 kJ/mol  ([1,3] hydrogen shift)
  CC.CC(=O)CC(=O)OO   barrier 376 ± 2 kJ/mol, reaction energy 61 ± 2 kJ/mol  (loss of ethane)